Calculated reactions, lowest barriers found (gas phase, no zero-point energy; products apart; closed-shell steps only)

**C=NC(C)C(=C)C=N**

| product | barrier (eV) | reaction energy (eV) |
|---|---|---|
| C#N.C/C=C(/C)C=N | 2.02 ± 0.02 | 0.06 ± 0.02 |
| C=[N+]1C/C(=C/[NH-])C1C | 2.52 ± 0.03 | 2.41 ± 0.03 |
| C=C1CNCN=C1C | 3.12 ± 0.03 | -0.67 ± 0.02 |
| CC1=NCCC1C=N | 3.21 ± 0.02 | -0.96 ± 0.02 |
| C[C@H]1N=CC[C@@H]1C=N | 4.10 ± 0.02 | -0.84 ± 0.02 |
| C#N.C=CC(C)N=C | 4.58 ± 0.09 | 0.62 ± 0.02 |


**C[C@]12[C@@H](Br)C[C@H]1[C@@H](O)[C@H]2O**

| product | barrier (eV) | reaction energy (eV) |
|---|---|---|
| C/C(=C\O)C(Br)C/C=C/O | 2.03 ± 0.09 | -0.41 ± 0.03 |


**O=C(F)C1(Cl)CN1**

| product | barrier (eV) | reaction energy (eV) |
|---|---|---|
| C=[NH+]/C(Cl)=C(/[O-])F | 1.56 ± 0.02 | 0.26 ± 0.02 |
| C=[NH+]/C(Cl)=C(\[O-])F | 1.60 ± 0.02 | 0.19 ± 0.02 |
| Cl.O=C(F)C1=NC1 | 2.43 ± 0.02 | 1.19 ± 0.02 |
| N=C(CCl)C(=O)F | 2.48 ± 0.09 | -0.74 ± 0.02 |
| O[C@]1(F)N2C[C@@]21Cl | 2.84 ± 0.02 | 1.41 ± 0.02 |
| F.O=C1N2CC12Cl | 3.37 ± 0.02 | 1.72 ± 0.02 |


**C=C=C(O)OC(S)CNC**

| product | barrier (eV) | reaction energy (eV) |
|---|---|---|
| C=CC(=O)O.CNCC=S | 0.68 ± 0.03 | -1.18 ± 0.03 |
| C=CC(=O)O.CN/C=C\S | 1.51 ± 0.03 | -1.49 ± 0.03 |
| C=C=C(O)O.CNCC=S | 1.85 ± 0.03 | 0.76 ± 0.03 |
| C=C=C=O.CNCC(O)S | 2.06 ± 0.03 | 0.46 ± 0.03 |


**CC1(C)CC(=N)CC1(C)CF**

| product | barrier (eV) | reaction energy (eV) |
|---|---|---|
| CC(C)(CF)C(C)(C)CC#N | 4.15 ± 0.04 | 0.06 ± 0.03 |
| CC(C)(C)C(C)(CF)CC#N | 4.15 ± 0.04 | 0.06 ± 0.03 |
| C=C(C)C(C)(CF)CC(C)=N | 4.65 ± 0.03 | 0.82 ± 0.03 |
| C.CC1(C)CC(=N)C=C1CF | 4.77 ± 0.03 | 0.66 ± 0.03 |
| CC1(C)CC(=N)CC(CF)C1 | 5.63 ± 0.09 | -0.24 ± 0.03 |


**CCC1(C(C)N=S)CCC1**

| product | barrier (eV) | reaction energy (eV) |
|---|---|---|
| C/C=N/S.CCC1=CCC1 | 1.51 ± 0.09 | 0.43 ± 0.09 |
| C/C=N/S.CC=C1CCC1 | 1.60 ± 0.09 | 0.35 ± 0.09 |